Computed reactant, transition state and product (electronic energies, gas phase; machine-learned potential, ±0.7 kcal/mol)

C=CCC/C(O)=C/F → C[C@@H]1CCC(=O)[C@@H]1F

Start (Å)
C 0.56 -1.15 -2.10
C 0.54 0.04 -1.49
C 1.28 0.34 -0.23
C 0.35 0.85 0.89
C -0.85 -0.03 1.10
O -0.65 -1.37 1.26
C -2.07 0.48 1.23
F -3.14 -0.29 1.44
H 1.16 -1.97 -1.71
H 0.00 -1.33 -3.01
H -0.07 0.83 -1.91
H 2.04 1.10 -0.41
H 1.81 -0.55 0.10
H 0.01 1.86 0.66
H 0.93 0.90 1.82
H -0.11 -1.68 0.52
H -2.29 1.54 1.19

Saddle point (Å), 38.9 kcal/mol above the start
C 0.04 -1.34 -1.24
C 0.10 0.05 -1.09
C 1.20 0.63 -0.21
C 0.63 0.71 1.24
C -0.66 -0.08 1.13
O -0.62 -1.37 1.22
C -1.61 0.52 0.34
F -2.66 -0.17 -0.10
H 0.97 -1.88 -1.10
H -0.63 -1.75 -1.98
H -0.44 0.70 -1.77
H 1.51 1.61 -0.56
H 2.07 -0.02 -0.25
H 0.44 1.74 1.53
H 1.28 0.25 1.97
H -0.40 -1.65 0.01
H -1.71 1.59 0.22

Product (Å), -32.8 kcal/mol from the start
C 0.12 -1.28 -1.26
C -0.14 0.18 -0.95
C 0.98 0.82 -0.11
C 0.72 0.33 1.32
C -0.76 0.00 1.35
O -1.37 -0.48 2.26
C -1.33 0.35 -0.02
F -2.42 -0.43 -0.33
H 1.01 -1.39 -1.87
H -0.72 -1.72 -1.80
H -0.30 0.73 -1.88
H 0.91 1.90 -0.16
H 1.96 0.53 -0.48
H 0.97 1.07 2.09
H 1.27 -0.58 1.56
H 0.26 -1.87 -0.35
H -1.66 1.39 0.00

Changing bonds at start, saddle and product (Å; atoms numbered as listed): O6–H16 0.96, 1.26, 3.38; C1–H16 2.76, 1.36, 1.09; C2–C7 3.79, 2.28, 1.52


CCC1=CN(C)C(S)C=C1Br → CCC1=C(Br)C=CN(C)C1S ([1,5] shift of a group)

Start (Å)
C -0.78 3.16 -0.42
C 0.30 2.35 0.29
C 0.00 0.88 0.33
C 0.47 0.05 -0.62
N 0.16 -1.29 -0.68
C 0.83 -2.11 -1.66
C -0.19 -1.95 0.54
S 1.29 -2.48 1.59
C -1.03 -1.07 1.40
C -0.87 0.26 1.31
Br -1.82 1.37 2.52
H -1.75 3.03 0.05
H -0.87 2.84 -1.46
H -0.54 4.23 -0.41
H 0.43 2.73 1.31
H 1.26 2.50 -0.21
H 1.07 0.42 -1.44
H 0.94 -1.55 -2.59
H 0.24 -3.00 -1.86
H 1.83 -2.42 -1.32
H -0.70 -2.89 0.31
H 1.50 -3.66 1.00
H -1.67 -1.52 2.13

Saddle point (Å), 19.0 kcal/mol above the start
C -0.74 3.12 -0.32
C 0.26 2.21 0.38
C -0.15 0.77 0.32
C 0.36 -0.05 -0.67
N 0.00 -1.33 -0.82
C 0.80 -2.17 -1.71
C -0.67 -1.94 0.17
S 2.23 -1.51 1.34
C -1.27 -1.20 1.17
C -1.05 0.17 1.21
Br -1.85 1.17 2.58
H -1.73 3.04 0.13
H -0.82 2.87 -1.38
H -0.42 4.16 -0.25
H 0.37 2.50 1.42
H 1.24 2.30 -0.08
H 1.06 0.33 -1.40
H 1.03 -1.62 -2.62
H 0.25 -3.07 -1.95
H 1.72 -2.39 -1.14
H -0.79 -3.01 0.10
H 2.13 -2.79 1.74
H -1.86 -1.69 1.92

Product (Å), -4.2 kcal/mol from the start
C -0.57 2.86 -0.35
C 0.28 2.09 0.66
C -0.03 0.62 0.64
C 0.75 -0.22 -0.33
N 0.01 -1.37 -0.76
C 0.56 -2.10 -1.88
C -0.72 -2.05 0.19
S 2.43 -0.64 0.41
C -1.17 -1.43 1.31
C -0.90 -0.02 1.44
Br -1.90 0.91 2.76
H -1.63 2.77 -0.11
H -0.43 2.47 -1.36
H -0.30 3.91 -0.36
H 0.11 2.49 1.66
H 1.34 2.22 0.44
H 1.02 0.37 -1.21
H 0.70 -1.42 -2.71
H -0.14 -2.88 -2.17
H 1.52 -2.55 -1.63
H -0.96 -3.08 -0.04
H 1.93 -1.15 1.53
H -1.79 -1.95 2.02

Changing bonds at start, saddle and product (Å; atoms numbered as listed): C7–S8 1.89, 3.16, 3.46; C4–S8 3.46, 3.11, 1.88